Lowest calculated barriers found (electronic energies, gas phase; relative to separate molecules)

**C/C=C/NN.C1=C[C@@H]2S[C@@H]2N1**
* C[C@@H](/C=N/N)[C@H]1C[C@@H]2S[C@@H]2N1, Ea = 28 ± 1 kcal/mol, ΔE = -31 ± 1 kcal/mol

* * *

**CC(CO)N=S.OC#CCPO**
* CC(CO)NSC(=C=O)CPO, Ea = -2 ± 2 kcal/mol, ΔE = -63 ± 2 kcal/mol
* C/C(CO)=N\S/C(O)=C/CPO, Ea = 16 ± 2 kcal/mol, ΔE = -70 ± 2 kcal/mol